Computed activation energies (gas phase, no zero-point energy; relative to separate molecules; closed-shell steps only)

**C=C(C)C1(C)C=CCCC1**
  C=CC/C=C\C(C)=C(C)C   Ea = 2.58 ± 0.02 eV
  C=C.C=C/C=C(/C)C(=C)C   Ea = 3.05 ± 0.02 eV
  C#CC.CC1=CCCCC1   Ea = 3.18 ± 0.02 eV
  C=CCC(C)(C=C)C(=C)C   Ea = 4.12 ± 0.02 eV

---

**F[C@H]1C=NO[C@@H]2C=C12**
  O=N[C@@H]1[C@H](F)C12C=C2   Ea = 1.92 ± 0.02 eV

---

**CC1=NC=C=C1N**
  CC1=NC=CC1=N   Ea = 1.06 ± 0.09 eV
  CC1=C(N)C=C=N1   Ea = 2.40 ± 0.09 eV
  C=C1NC=C=C1N   Ea = 2.46 ± 0.09 eV
  C=C1N=CC=C1N   Ea = 2.94 ± 0.09 eV

---

**C[C@@]1(N)C[C@](C)(Br)C1**
  Br.C=C1CC(C)(N)C1   Ea = 2.28 ± 0.02 eV
  CC1=CC(C)([NH3+])C1.[Br-]   Ea = 2.30 ± 0.02 eV
  CC1=CC(C)(Br)C1.N   Ea = 2.96 ± 0.02 eV
  C=C(C)Br.C=C(C)N   Ea = 3.01 ± 0.09 eV
  C=C1CC(C)(Br)C1.N   Ea = 3.19 ± 0.02 eV

---

**Cl/C=C\C1CCCO1**
  O=CCC/C=C\CCl   Ea = 2.33 ± 0.02 eV
  OCCCC=C=CCl   Ea = 2.96 ± 0.02 eV
  O=CCC/C=C/CCl   Ea = 3.43 ± 0.02 eV
  OCC/C=C/C=C\Cl   Ea = 3.45 ± 0.02 eV
  C=CCC(O)/C=C\Cl   Ea = 3.70 ± 0.02 eV
  OCC/C=C\C=C/Cl   Ea = 3.71 ± 0.02 eV
  CCCC(=O)/C=C\Cl   Ea = 3.78 ± 0.09 eV
  C=CCO/C=C/CCl   Ea = 4.18 ± 0.03 eV

---

**C[SiH2]C(C)=C=O**
  CC#CO[SiH2]C   Ea = 2.09 ± 0.02 eV
  C[SiH-]C(C)C#[O+]   Ea = 2.92 ± 0.02 eV
  C=C(C=O)[SiH2]C   Ea = 3.37 ± 0.02 eV
  C[SiH2]C1=C(O)C1   Ea = 4.22 ± 0.02 eV

---

**FC1C=NOC1.O=C1CCC1=S**
  O=C1CC=C1S[C@H]1NOC[C@@H]1F   Ea = 0.98 ± 0.04 eV
  O=C1CCC1(S)N1C=C(F)CO1   Ea = 1.30 ± 0.04 eV
  O=C1CCC1SN1C=C(F)CO1   Ea = 1.53 ± 0.04 eV
  OC1=C(S[C@H]2ON=C[C@@H]2F)CC1   Ea = 1.81 ± 0.09 eV
  OC1(N2C=C(F)CO2)CCC1=S   Ea = 1.89 ± 0.04 eV

---

**CC#CC(N)F.O=COPCF**
  CC#C[C@H](F)N[C@@H](O)OPCF   Ea = 1.91 ± 0.04 eV
  CC(=C=C(N)F)C(O)OPCF   Ea = 1.94 ± 0.04 eV
  C/C(CF)=C(/POC=O)C(N)F   Ea = 3.09 ± 0.04 eV

---

**C1=CC2(C1)CCCC2**
  C=CC=C1CCCC1   Ea = 1.49 ± 0.01 eV
  CCCCC1=CC=C1   Ea = 3.72 ± 0.09 eV

---

**C=C1[C@H](/C=C/C)[C@H](C)CN1C**
  C=C[C@H]1[C@@H]2[C@H](C)CN(C)[C@@]21C   Ea = 2.55 ± 0.03 eV
  C=C1[C-](/C=C/C)C(C)C[NH+]1C   Ea = 3.43 ± 0.03 eV

---

**C=C(ON)ON=S**
  NOC(=O)CN=S   Ea = 0.43 ± 0.09 eV
  C=C(ON)SN=O   Ea = 1.55 ± 0.02 eV

---

**B/N=C(\Cl)CC.S=C1N=C(Br)[C]N1**
  CC/C(Cl)=N/BN1C(=S)N[C]C1Br   Ea = 0.67 ± 0.04 eV